Loss of ammonia: 6 computed examples (electronic energies, gas phase; products apart; closed-shell steps only; ±2 kJ/mol)

reaction energy, barrier in kJ/mol
C=CCC(=C)NCN → C=CCC(=C)N=C.N: +70, 248
CC(C)C(Cl)C(=N)N → CC(C)C(Cl)C#N.N: +57, 274
CSOO[C@H](C)[C@@H](N)O → CSOOC(C)C=O.N: +52, 189
CC(N)(CN)C(=O)Cl → C=C(CN)C(=O)Cl.N: +78, 316
C=C[C@H](Cl)[C@@](C)(N)O → C=CC(Cl)C(C)=O.N: +54, 176
CC1CCC(N)(N)C1=O → CC1CCC(=N)C1=O.N: +61, 247